Computed activation energies (gas phase, no zero-point energy; relative to separate molecules; closed-shell steps only)

{
  "reactant": "CP(C)C.O/C=C/C1CO1",
  "reactions_kcal_mol": [
    {
      "product": "C[PH](C)(C)OC/C=C/C=O",
      "barrier": 19.6,
      "error": 0.7
    }
  ]
}

{
  "reactant": "CP(C)C.O/C=C\\C(F)F",
  "reactions_kcal_mol": [
    {
      "product": "C[PH](C)(C)O/C=C\\C(F)F",
      "barrier": 15.4,
      "error": 0.7,
      "type": "addition"
    },
    {
      "product": "C.CP(C)O/C=C\\C(F)F",
      "barrier": 69.7,
      "error": 0.7
    },
    {
      "product": "C[C@H](O)[C@H](C(F)F)P(C)C",
      "barrier": 72.9,
      "error": 2.2
    }
  ]
}

{
  "reactant": "CP(C)C.C[Si](C)(C)/C=C/O",
  "reactions_kcal_mol": [
    {
      "product": "CP(C)CC(O)C[Si](C)(C)C",
      "barrier": 88.0,
      "error": 0.8,
      "type": "addition"
    }
  ]
}